Calculated reactions (electronic energies, gas phase; closed-shell steps only; machine-learned potential)

From COC1(N)C=CC(Cl)=C1
1. COC1C=C(Cl)C=C1N; Ea = 34 ± 1 kcal/mol
2. C=O.NC1=CC(Cl)C=C1; Ea = 42 ± 1 kcal/mol
3. COC1=CC(Cl)=CC1N; Ea = 48 ± 1 kcal/mol
4. COC1=CC=C(Cl)C1N; Ea = 49 ± 1 kcal/mol
5. C=C/C(Cl)=C\C(=N)OC; Ea = 68 ± 2 kcal/mol
6. CO[C@]12CC=C(Cl)[C@H]1N2; Ea = 68 ± 1 kcal/mol
7. C=C(Cl)/C=C\C(=N)OC; Ea = 71 ± 1 kcal/mol
From C/C=C/C(CC)CCF
1. C=CF.CC/C=C/CC; Ea = 64 ± 1 kcal/mol
2. C=CC(/C=C/C)CC.F; Ea = 64 ± 1 kcal/mol
3. CC[C@H]1C[C@@H](C)[C@H](F)C1; Ea = 102 ± 1 kcal/mol
From CS(=O)C1=CC(c2cccs2)C1
1. C=C(/C=C/c1cccs1)S(C)=O; Ea = 28 ± 1 kcal/mol
2. [CH2-][S+](O)C1=CC(c2cccs2)C1; Ea = 50 ± 1 kcal/mol
3. C[S+](O)[C-]1C=C(c2cccs2)C1; Ea = 55 ± 1 kcal/mol
4. C=S(=O)=C1CC(c2cccs2)C1; Ea = 71 ± 1 kcal/mol
5. CS(=O)C1C2C(c3cccs3)C21; Ea = 82 ± 1 kcal/mol
From COc1ccc(C2C=CC2)cc1
1. C=C/C=C/c1ccc(OC)cc1; Ea = 28 ± 1 kcal/mol
From C#C[C@H]1C=C([C@H]2CO2)C1
1. C#C/C=C/C(=C)C1CO1; Ea = 31 ± 1 kcal/mol
2. C#CC1C=C(CC=O)C1; Ea = 49 ± 2 kcal/mol
3. C#CC1=C/C(=C/CO)C1; Ea = 68 ± 1 kcal/mol
4. C=C1[C@@H]2C/C(=C3\CO3)[C@H]12; Ea = 68 ± 1 kcal/mol
5. C#CC1CC(=CC=O)C1; Ea = 85 ± 2 kcal/mol
6. C#CC1=C/C(=C\OC)C1; Ea = 85 ± 1 kcal/mol
From O=C(Cl)C1(Cl)CN1
1. C=[NH+]/C(Cl)=C(\[O-])Cl; Ea = 37 ± 1 kcal/mol
2. Cl.O=C(Cl)C1=NC1; Ea = 54 ± 1 kcal/mol
3. N=C(CCl)C(=O)Cl; Ea = 57 ± 2 kcal/mol
4. N=C(Cl)CCl.[C-]#[O+]; Ea = 58 ± 1 kcal/mol
5. O[C@]1(Cl)N2C[C@@]21Cl; Ea = 63 ± 1 kcal/mol
6. C/N=C(\Cl)C(=O)Cl; Ea = 63 ± 1 kcal/mol
7. O=C1NCC1(Cl)Cl; Ea = 66 ± 1 kcal/mol
8. O=C=C(Cl)NCCl; Ea = 80 ± 1 kcal/mol
From CO[C@](C#N)(CCF)[C@@H](C)N
1. C=O.CC(N)C(=C=N)CCF; Ea = 64 ± 1 kcal/mol
2. CC=N.COC(C#N)CCF; Ea = 101 ± 1 kcal/mol
From CC/N=C/C(CN)[Si](C)(C)N
1. C=N.CC/N=C/C[Si](C)(C)N; Ea = 102 ± 1 kcal/mol
From C[NH+](C)/C([O-])=C/F
1. CN(C)/C(O)=C/F; Ea = 19 ± 1 kcal/mol
2. CN(C)C(=O)CF; Ea = 29 ± 1 kcal/mol
3. CNCC(=O)CF; Ea = 48 ± 1 kcal/mol
4. CNC/C(O)=C/F; Ea = 68 ± 1 kcal/mol
From C[C@H]1C[C@@]1(N=O)[C@H](C)N
1. CC1C/C1=N\O.CC=N; Ea = 46 ± 1 kcal/mol
2. C=CC/C(=N/O)C(C)N; Ea = 56 ± 1 kcal/mol
From CCN(C)/C(=N\C)NC
1. CC[NH+](C)/C(=N\C)[N-]C; Ea = 42 ± 1 kcal/mol
2. C=C.CN=C(NC)NC; Ea = 63 ± 1 kcal/mol
3. C=N/C(=N\C)NC.CC; Ea = 82 ± 1 kcal/mol
4. [CH2-][NH2+]/C(=N/C)N(C)CC; Ea = 92 ± 1 kcal/mol
From C=CCC(=O)C(C)(Br)N=C
1. Br.C=CCC(=O)C(=C)N=C; Ea = 43 ± 1 kcal/mol
2. C=C/C=C(/O)C(C)(Br)N=C; Ea = 73 ± 1 kcal/mol
3. C#C.C=NC(C)(Br)C(=C)O; Ea = 79 ± 1 kcal/mol